Isomers, calculated energies in eV (electronic energies, gas phase; best shapes found; from a machine-learned potential, ±0.03 eV)

CC1(C)NCC(Cl)(OCF)O1  0.00
CC(=O)CC(Cl)(CN)OCF  0.20
C=C(C)OC(Cl)(CN)OCF  1.00